Lowest calculated barriers found (electronic energies, gas phase; reactants and products apart; closed-shell steps only)

product, reaction energy, barrier (kJ/mol)

N#C/C=C/CCl.Oc1ccccc1
N=C(/C=C/CCl)C1C=CC=CC1=O	+45 ± 4	141 ± 4
O[C@]12C=C[C@H](C=C1)C(/C=C/CCl)=N2	+82 ± 4	190 ± 4
OC1=C[C@@H]2C=C[C@H]1C(/C=C/CCl)=N2	+94 ± 4	195 ± 4
N#C[C@@H](/C=C/Cl)[C@H]1C=CC=C(O)C1	+39 ± 4	204 ± 4
OC1=C[C@@H]2C=C[C@H]1N=C2/C=C/CCl	+100 ± 4	205 ± 4
N#CCC(CCl)Oc1ccccc1	-62 ± 4	209 ± 4
N#C[C@@H](/C=C/Cl)[C@@H]1C=CC=C(O)C1	+40 ± 4	210 ± 4
N=C(/C=C/CCl)Oc1ccccc1	-29 ± 4	223 ± 4
OC1=CC=C[C@@H]2N=C=C[C@H](CCl)[C@H]12	+199 ± 4	242 ± 4
OC1=C[C@@H]2[C@H](CCl)C=C=N[C@@H]2C=C1	+214 ± 4	253 ± 4
O[C@@]12C=CC=C[C@@H]1N=C=C[C@@H]2CCl	+224 ± 4	271 ± 4
O[C@@H]1C=CC=C[C@H]1N=C=C=CCCl	+238 ± 4	333 ± 4

O=C[SiH3].S=C1CC12CN2
C=C(SC(O)[SiH3])C1=NC1	-182 ± 3	44 ± 3
O[C@@H]([SiH3])SC1=C[C@@]12CN2	-29 ± 3	119 ± 3

CC(C)C(/C=C/[SiH3])CCN
C=CC.NCC/C=C\C[SiH3]	+98 ± 3	252 ± 3
C=CC.NCCC/C=C/[SiH3]	+103 ± 3	444 ± 3
C=N.CC(C)C(C)/C=C/[SiH3]	+87 ± 3	449 ± 3

N/C=C/[S+]1[BH2-]C1.N=C=CCCO
N=CC(CCO)C(C=N)[S+]1[BH2-]C1	-109 ± 4	225 ± 4

CCC1(C)C=CC(C)=C1
CCC1C=C(C)C=C1C	-9 ± 2	181 ± 2
CCC1=CC(C)=CC1C	-9 ± 2	182 ± 2
CCC1C(C)=CC=C1C	-11 ± 2	188 ± 2
CCC1=CC=C(C)C1C	-9 ± 2	190 ± 2
CC[C@@]12CC(C)=C[C@@H]1C2	+34 ± 2	304 ± 2
CC[C@@]12CC=C(C)[C@@H]1C2	+34 ± 2	305 ± 2

CCC(Br)c1ccccc1
Br.C/C=C/c1ccccc1	+76 ± 3	196 ± 3
Br.C/C=C\c1ccccc1	+84 ± 3	210 ± 3
CCC=C1C=CC(Br)C=C1	+109 ± 3	244 ± 9

C=CC=C.N#C/C=C/O
C=C[C@@H](C)[C@@H](C#N)C=O	-106 ± 3	117 ± 3
C=CCCC(C#N)C=O	-105 ± 3	128 ± 3
O/C=C/C1=NCC=CC1	-99 ± 3	129 ± 3
C=CCCN=C=C=CO	+85 ± 3	230 ± 3

C=C=C(SN=C)C(C)N
C=C1CN=[S+][C-]1C(C)N	-53 ± 3	108 ± 3
C=NSC#CC.CC=N	+71 ± 3	198 ± 3
C=NC(=C)C(=S)C(C)N	-93 ± 3	208 ± 9
C=C[C@@]1(SN=C)N[C@H]1C	-9 ± 3	221 ± 3